Computed reactions, easiest found (electronic energies, gas phase; reactants and products apart)

Reactant: CC#CCF.CS
Product: CS/C(C)=C/CF
Barrier: 175 ± 2 kJ/mol
Reaction energy: -145 ± 2 kJ/mol

Reactant: CC#CCF.CS
Product: CC#CCSC.F
Barrier: 242 ± 9 kJ/mol
Reaction energy: -55 ± 2 kJ/mol